[1,5] hydrogen shift, calculated (gas phase, electronic energies; closed-shell steps only)

(reaction energy; kJ/mol)
CC(=O)C(C(C)=O)=C(C)N → CC(=N)/C(C(C)=O)=C(/C)O: 26 ± 3
C=C(C)NC(S)Cl → CC(C)=[NH+]C([S-])Cl: 58 ± 2
O=C=CC(Br)=C=CO → O=C/C=C(/Br)C#CO: 31 ± 2
CC1N=C/C1=C/N → CC1NC=C1C=N: 10 ± 2
CC1=C(S)C(=O)C1 → C=C1CC(O)=C1S: 65 ± 2
O=C=C/C=C/S → O=C/C=C\C=S: -3 ± 2
C[C@@H]1C[C@@H](N=O)CN1 → CC1=[NH+]CC([N-]O)C1: 129 ± 9
CC(=O)N/C=C\C=C=O → CC(=O)/N=C/C=C\C=O: 39 ± 3
COC=C=C1CCC1=C=N → CO/C=C/C1=C(C#N)CC1: -193 ± 3
CC1=C(N)/C(=C/F)CN1 → CC1=NCC(CF)=C1N: -49 ± 3
C#CN(CF)/C(S)=C/C=C → C#CN(CF)C(=S)/C=C/C: -52 ± 3
SC1=CC=NCC1 → S=C1C=CNCC1: -32 ± 2
O=C=C/C=C\C=O → O=C=C=C/C=C\O: 61 ± 1
CC(=O)O/C([O-])=C/CC#N → C=C([O-])O/C(O)=C/CC#N: 80 ± 3
C[C@@H]1C[C@H]2ON=CC(Br)=C12 → CC1CC2=C1C(Br)=CNO2: 59 ± 3
C/C=C(/C=C/C)C(=O)CC#N → C=CC(/C=C/C)=C(\O)CC#N: 33 ± 3
CC1NC(C(=O)N(C)O)=CS1 → CC1N/C(=C(\[O-])[N+](C)=O)CS1: 63 ± 4
CC1=NCC(C)C1=C=O → CC1=C(C=O)C(C)C=N1: -13 ± 3
C#CC/C=C/C=C=O → C#C/C=C/C=C\C=O: -19 ± 1